Computed activation energies (electronic energies, gas phase; relative to separate molecules; closed-shell steps only)

[NH2+]=C1CCC[SiH-]C1
→ NC1=C[SiH2]CCC1: activation energy 36.3 ± 0.5 kcal/mol
→ NC1C=[SiH]CCC1: activation energy 49.0 ± 0.5 kcal/mol
→ NC1CCC=[SiH]C1: activation energy 50.2 ± 2.1 kcal/mol

C=C(N)CPC.C[C@@H]1C[C@@H]1N=S
→ CPC[C@@H](N)CS/N=C1\C[C@H]1C: activation energy 16.8 ± 2.2 kcal/mol
→ CPC[C@@]1(N)CN([C@H]2C[C@H]2C)S1: activation energy 22.4 ± 2.2 kcal/mol

C=C(Cl)C(C)C(=O)CC
→ C[C@@H]1C(=O)[C@H](C)[C@]1(C)Cl: activation energy 63.9 ± 2.1 kcal/mol
→ C/C=C(/C)Cl.CC=C=O: activation energy 68.7 ± 0.7 kcal/mol
→ C#CC(C)C(=O)CC.Cl: activation energy 68.8 ± 0.6 kcal/mol
→ C=C(Cl)/C(C)=C(/O)CC: activation energy 69.2 ± 0.6 kcal/mol
→ C=C=C(C)C(=O)CC.Cl: activation energy 71.1 ± 0.6 kcal/mol
→ CCC(=O)[C@@]1(C)C[C@H]1Cl: activation energy 71.4 ± 0.6 kcal/mol
→ C=CC(C)(Cl)C(=O)CC: activation energy 87.1 ± 0.6 kcal/mol
→ C=C(Cl)CC.CC=C=O: activation energy 89.6 ± 0.6 kcal/mol

CBC(C)=N.O=C1ONC1=S
→ CB(OC1ONC1=S)C(C)=N: activation energy 6.3 ± 0.8 kcal/mol
→ CBC(C)=N.O=C(O)C1=NS1: activation energy 8.8 ± 0.8 kcal/mol

O=CC1=CCNC1
→ [O-]/C=C1\CC=[NH+]C1: activation energy 55.1 ± 0.5 kcal/mol
→ C=CC1(C=O)CN1: activation energy 67.3 ± 2.1 kcal/mol
→ C=NCC=C=CO: activation energy 73.0 ± 0.5 kcal/mol
→ O=C[C@@H]1[C@@H]2CN[C@H]12: activation energy 76.8 ± 2.1 kcal/mol
→ C=NC/C=C/C=O: activation energy 82.3 ± 0.5 kcal/mol
→ C=NCC(=C)C=O: activation energy 83.3 ± 0.5 kcal/mol

C=C(N=N)C1(C)NO1
→ CC1(C2=NNC2)NO1: activation energy 36.4 ± 0.6 kcal/mol
→ C=C(N=N)C(=O)NC: activation energy 41.4 ± 2.1 kcal/mol

CNOC(N)=S.O=CSC1CC1
→ CNOC(=S)NC(O)SC1CC1: activation energy 43.5 ± 0.8 kcal/mol

COCC1=NSSCC1
→ C=C1CCSSN1.C=O: activation energy 55.9 ± 0.6 kcal/mol
→ CO/C=C1\CCSSN1: activation energy 62.3 ± 0.6 kcal/mol
→ C=C/C(COC)=N\SS: activation energy 64.2 ± 0.7 kcal/mol
→ COCC(CC=S)N=S: activation energy 72.8 ± 0.6 kcal/mol

C=CNC/C(=C/CCN)CS
→ C=CNCC1(CCCN)CS1: activation energy 53.3 ± 0.8 kcal/mol
→ C[C@@H]1NC/C(=C\S)[C@@H]1CCN: activation energy 53.5 ± 0.9 kcal/mol
→ C=CNCC(C=C)CS.C=N: activation energy 53.5 ± 0.8 kcal/mol
→ C=C(CS)CCCN.C=C=N: activation energy 60.2 ± 0.8 kcal/mol
→ C/C=N/C/C(=C/CCN)CS: activation energy 61.5 ± 0.8 kcal/mol
→ NCC/C=C1/CNCCSC1: activation energy 68.0 ± 2.1 kcal/mol
→ NCCCC1(CS)CC=NC1: activation energy 71.2 ± 0.8 kcal/mol
→ C=C=C(CS)CNC=C.[CH2-][NH3+]: activation energy 101.5 ± 0.8 kcal/mol

ClCSCCl.FC1C[SiH2]1
→ FCC[SiH2]C(Cl)SCCl: activation energy 57.3 ± 0.6 kcal/mol

CC(=S)OC#N.CC(Cl)CCP
→ CC(=S)O/C=N/PCCC(C)Cl: activation energy 64.0 ± 0.9 kcal/mol
→ CC(=S)OC(=N)CC(Cl)CCP: activation energy 81.4 ± 0.8 kcal/mol

CC(C)=C(SCN)C(N)NS
→ CC(C)/C(=[S+]\CN)C(N)N[S-]: activation energy 25.4 ± 0.8 kcal/mol
→ C=N.CC(C)C(=S)C(N)NS: activation energy 41.4 ± 0.8 kcal/mol
→ CC(C)=C(/C=N/S)SCN.N: activation energy 57.1 ± 0.8 kcal/mol